Easiest reactions found, calculated (gas phase, no zero-point energy; products apart, ions in contact; closed-shell steps only; machine-learned potential)

Start: CC(C)(C)CC#[N+]C(C)(C)C

| product | barrier (kJ/mol) | reaction energy (kJ/mol) |
|---|---|---|
| CC[C+](C)C.[C-]#[N+]C(C)(C)C | 238 ± 3 | 185 ± 3 |
| CC(C)C.CC[C+](C)CC#N | 274 ± 3 | 226 ± 3 |


Start: C=NC(=C=C=N)CC

| product | barrier (kJ/mol) | reaction energy (kJ/mol) |
|---|---|---|
| CCC1=NCC1=C=N | 117 ± 2 | -38 ± 2 |
| CCC1=NCNC#C1 | 139 ± 2 | 83 ± 2 |
| C#N.CCC#CC=N | 179 ± 2 | -3 ± 2 |
| CCC1=C(C#N)N1C | 210 ± 2 | 66 ± 2 |
| C=C.CN=C=C=C=N | 241 ± 2 | 93 ± 2 |
| C=N/C(=C/C#N)CC | 289 ± 2 | -165 ± 2 |


Start: C[C@H]1[C@@H]2OCN1O2

| product | barrier (kJ/mol) | reaction energy (kJ/mol) |
|---|---|---|
| C/C=N/COC=O | 109 ± 9 | -257 ± 2 |
| CC1=CON1CO | 243 ± 2 | 9 ± 2 |
| CC1[C]OCN1O | 287 ± 2 | 96 ± 2 |